Loss of ammonia, calculated (gas phase, electronic energies; products apart; closed-shell steps only; ±0.6 kcal/mol)

reaction energy, barrier in kcal/mol
CCC(N)(N)OC(C)NSC → C/C=C(\N)OC(C)NSC.N: +19.3, 73.2
N#Cc1ccc(/C=N/N)cc1 → N.N#Cc1ccc(C#N)cc1: -15.1, 60.6
C[C@@H](N)[C@H]1C[C@@H]1CN → C=C[C@H]1C[C@@H]1CN.N: +16.2, 75.1
COC(N)CCCl → CO/C=C/CCl.N: +19.0, 70.9
CC(C)O[C@@H](C)[C@H](C)N → C=CC(C)OC(C)C.N: +17.6, 71.3
CN(N)P1OC1(C)[SiH3] → C=NP1OC1(C)[SiH3].N: -8.1, 71.4